Loss of hydrogen chloride, calculated reaction energy (gas phase, no zero-point energy; products apart; closed-shell steps only; from a machine-learned potential, ±0.6 kcal/mol)

(reaction energy; kcal/mol)
NNC(O)(Cl)C#CF → Cl.NNC(=O)C#CF: -6
C=C=C1OCCC1Cl → C#CC1=CCCO1.Cl: 16
C=C(C(=S)CN)C(C)Cl → C=CC(=C)C(=S)CN.Cl: 20
CB(CC#N)[C@@H](C)[C@H](C)Cl → C=CC(C)B(C)CC#N.Cl: 21
CON(C)/C(CCl)=C(/C)O → C=C(O)C(=C)N(C)OC.Cl: 19
C=CC(C)(Cl)CNC → C=C/C(C)=C\NC.Cl: 12
C/C(=C(\O)OCCl)C(C)Cl → C/C=C(\C)C(=O)OCCl.Cl: -9
C/C=C(/CCCl)[C@@H]1C[C@]1(C)O → C=C/C(=C/C)[C@@H]1C[C@]1(C)O.Cl: 15
CS/N=C(/Cl)C(C)Cl → C=C/C(Cl)=N\SC.Cl: 16
CB(CC#N)[C@@H](C)[C@H](C)Cl → C/C=C(\C)B(C)CC#N.Cl: 17
C/N=C/C(C)(Cl)N=O → C=C(/C=N/C)N=O.Cl: 16
C[C@@H]1C(=C=C=O)[C@@]1(O)Cl → CC1C(=O)C1=C=C=O.Cl: 19